Loss of ethanol, calculated reaction energy and barrier (gas phase, electronic energies; products apart; closed-shell steps only; ±0.6 kcal/mol)

(reaction energy, barrier; kcal/mol)
- CCOC(O)(Br)/C(O)=C(/C)O → C/C(O)=C(\O)C(=O)Br.CCO: 0, 46
- C[C@H](O)[C@@](C)(S)CF → CC(=S)CF.CCO: 25, 73
- CCON(C)BCCl → C=NBCCl.CCO: -8, 69
- CC(O)(S)CCO → CC(O)=S.CCO: 9, 75